Isomers by computed energy, kcal/mol (electronic energies, gas phase; best shapes found; machine-learned potential, ±0.6 kcal/mol)

C[C@H]1CCOC[C@@]1(N)Cl  0
C[C@]1(Cl)CCOC[C@H]1N  2
C=C[C@H](C)[C@](N)(Cl)CO  11

C=CCc1ccc[nH]1  0
C1=CC2CCCC2=N1  4
C=CCC1=NCC=C1  13
C=C/C=C1/C=CCN1  15
C[C@H]1C[C@]12C=CC=N2  16
C=CCC1C=CC=N1  16
C1=CC2(CCC2)N=C1  18
C=C1CC12C=CCN2  47

Nc1ccc[nH]1  0
NC1=NCC=C1  4
N=C1C=CCN1  7
N=C1CC=CN1  8
NC1C=CC=N1  16
[NH3+]c1ccc[n-]1  37
[NH-]C1=CC=C[NH2+]1  49

C/C(=C/O)[C@H]1N[C@H](F)C[C@H]1O  0
C/C(=C/O)[C@H](C=O)N[C@@H](C)F  8
C/C(=C/O)CNC(F)CC=O  11
C/C(=C/O)[C@H]1[NH2+][C@H](F)C[C-]1O  77

C=C(C)C1CCO[SiH2]1  0
CC1=C[SiH2]CCCO1  21
C[C@]12C[SiH2][C@H]1CCO2  26
C=C[C@@H]1[SiH2]C[C@]1(C)O  36

CC(=O)c1ccc[nH]1  0
C=C(O)c1ccc[nH]1  16
CC(=O)C1=NCC=C1  20
CC(=O)C1C=CC=N1  24
CC1C=CC(=C=O)N1  45

N#Cc1ccc(F)[nH]1  0
N#CC1C=CC(F)=N1  12
N#CC1=NC(F)C=C1  19
N=C=C1C=CC(F)=N1  26
N#CC=C=CC(=N)F  34

CC1=NC(C)(O)CC1  0
CC(=O)N1CCC1C  11
CC1=CCC(C)N1O  44
C[C@H]1CC[C@]2(C)ON12  45
C=C1CCC(C)N1O  46

CC(=O)Oc1ccc(Br)[nH]1  0
CC(=O)OC1=NC(Br)C=C1  8
CC(=O)OC1C=CC(Br)=N1  11
C=C(O)Oc1ccc(Br)[nH]1  28
CC(=O)[OH+]c1ccc(Br)[n-]1  62

N=CC1NSCO1  0
C1=COCSNN1  28
[C]1COCSNN1  60